Isomers, calculated energies in kcal/mol (gas phase, electronic energies; best shapes found; machine-learned potential)

C=C(C)C[N+](=N)[NH-]  0.0
C=C(C)C/N=[NH+]\[NH-]  2.1 ± 0.5
C=C(C)C/N=[NH+]/[NH-]  4.8 ± 0.5
C=C(C)CN1NN1  26.6 ± 0.5

NPC(N)=O  0.0
N=C(O)PN  11.4 ± 0.3
N/P=C(\N)O  16.4 ± 0.4

C=C(C)/C(C)=C\OCC  0.0
C=C(C)C(=C)COCC  2.9 ± 0.4
CCOC(C)=C=C(C)C  9.4 ± 0.4
CCOC1CC1=C(C)C  20.4 ± 0.4

OC1(CF)CCCC1  0.0
CCCCC(=O)CF  6.1 ± 0.6
CCC/C=C(\O)CF  14.6 ± 0.6

C=C(CC)C(=O)O  0.0
C[C@H]1C[C@H]1C(=O)O  5.3 ± 0.3
CCC1(C)OC1=O  22.8 ± 0.3

CB(C)OC1(O)CCC=N1  0.0
CBOC(C)(O)CCC#N  6.5 ± 0.7
CB(C)OC1(O)CCC1=N  22.4 ± 0.7
C[BH-](C)OC(=[OH+])CCC#N  25.5 ± 0.7